Lowest calculated barriers found (gas phase, electronic energies; relative to separate molecules; ±0.7 kcal/mol)

{
 "reactant": "C#CCC(=C)C.C=CC(=C)OC",
 "reactions_kcal_mol": [
  {
   "product": "C#CCC1(C)CCC=C(OC)C1",
   "barrier": 26.7,
   "reaction_energy": -44.0,
   "type": "[4+2] cycloaddition"
  }
 ]
}

* * *

{
 "reactant": "C/C=C\\CC(C)=O.C=CC(=C)OC",
 "reactions_kcal_mol": [
  {
   "product": "C/C=C\\CC1(C)CC=C(OC)CO1",
   "barrier": 37.6,
   "reaction_energy": -19.9,
   "type": "[4+2] cycloaddition"
  }
 ]
}

* * *

{
 "reactant": "C=C(C)SC.C=CC(=C)OC",
 "reactions_kcal_mol": [
  {
   "product": "COC1=CCCC(C)(SC)C1",
   "barrier": 29.1,
   "reaction_energy": -40.5,
   "type": "[4+2] cycloaddition"
  }
 ]
}

* * *

{
 "reactant": "C=C(C)OC.C=CC(=C)OC",
 "reactions_kcal_mol": [
  {
   "product": "C=C(CCCC(=C)OC)OC",
   "barrier": 33.3,
   "reaction_energy": -21.3,
   "type": "addition"
  },
  {
   "product": "C=CC(C)(CC(=C)OC)OC",
   "barrier": 43.4,
   "reaction_energy": -13.9,
   "type": "addition"
  },
  {
   "product": "C=C(/C=C\\C(C)(C)OC)OC",
   "barrier": 85.5,
   "reaction_energy": -14.5,
   "type": "addition"
  }
 ]
}

* * *

{
 "reactant": "C/C=C\\CN.C=CC(=C)OC",
 "reactions_kcal_mol": [
  {
   "product": "C=C(CCC(C)/C=C/N)OC",
   "barrier": 35.0,
   "reaction_energy": -26.9,
   "type": "addition"
  }
 ]
}

* * *

{
 "reactant": "C/C=C/C.C=CC(=C)OC",
 "reactions_kcal_mol": [
  {
   "product": "COC1=CC[C@H](C)[C@@H](C)C1",
   "barrier": 27.1,
   "reaction_energy": -43.1,
   "type": "[4+2] cycloaddition"
  }
 ]
}

* * *

{
 "reactant": "C=C(C)CC#N.C=CN(C)C",
 "reactions_kcal_mol": [
  {
   "product": "C/C(=C\\C#N)CC(C)N(C)C",
   "barrier": 29.4,
   "reaction_energy": -23.4,
   "type": "addition"
  },
  {
   "product": "C=C(CC#N)CC(C)N(C)C",
   "barrier": 37.7,
   "reaction_energy": -18.7,
   "type": "addition"
  }
 ]
}

* * *

{
 "reactant": "C/C=C/C=O.C=CN(C)C",
 "reactions_kcal_mol": [
  {
   "product": "C[C@H]1C=CO[C@@H](N(C)C)C1",
   "barrier": 13.8,
   "reaction_energy": -26.5,
   "type": "[4+2] cycloaddition"
  },
  {
   "product": "C=C[C@H](C=O)[C@@H](C)N(C)C",
   "barrier": 30.0,
   "reaction_energy": -12.9,
   "type": "addition"
  },
  {
   "product": "C/C=C/C(=O)CCN(C)C",
   "barrier": 43.4,
   "reaction_energy": -22.8,
   "type": "addition"
  },
  {
   "product": "C=C(C(C)/C=C\\O)N(C)C",
   "barrier": 43.9,
   "reaction_energy": -14.1,
   "type": "addition"
  }
 ]
}